Isomers by computed energy, kJ/mol (electronic energies, gas phase; best shapes found)

| isomer | energy |
|---|---|
| C=C1CC=C(C=O)CC(S)C1 | 0 |
| CC1=CC(S)CC(C=O)=CC1 | 1 ± 3 |
| C=C1C[C@H](S)CC(=C=O)[C@H]1C | 7 ± 3 |
| C[C@H]1C=CC(=C=O)C[C@@H](S)C1 | 16 ± 3 |
| C[C@]12C[C@H](S)CC(=C=O)[C@H]1C2 | 38 ± 3 |
| C[C@]12C[C@H]3C[C@](C=O)(S3)[C@H]1C2 | 39 ± 3 |
| CC(=C=O)[C@H]1C[C@@]1(C)CC=S | 114 ± 3 |

---

| isomer | energy |
|---|---|
| C/C(=C/OCF)CC(=O)Br | 0 |
| O=CCC(C=O)(CF)CBr | 4 ± 3 |
| O=CC/C(=C\OCF)CBr | 45 ± 3 |
| O/C=C/C(=C\OCF)CBr | 66 ± 3 |
| O[C@H]1C/C(=C\Br)[C@@H]1OCF | 111 ± 3 |

---

| isomer | energy |
|---|---|
| C=NC(O)(C#COC)NC | 0 |
| CNC(=C=COC)CN=O | 103 ± 3 |
| CNC(C#COC)CN=O | 168 ± 3 |
| CNC1(C#COC)CN1O | 190 ± 3 |

---

| isomer | energy |
|---|---|
| O=C1C=CC(O)C1 | 0 |
| CC(C=O)C=C=O | 64 ± 1 |
| O=C/C=C\CC=O | 64 ± 1 |
| O=C=C[C@H]1C[C@H]1O | 142 ± 1 |

---

| isomer | energy |
|---|---|
| O=C=C=C(Cl)C(=O)/C=C\S | 0 |
| O=C=C=C(Cl)C(=O)/C=C/S | 7 ± 3 |
| O=C=C=C(Cl)C(=O)C1CS1 | 14 ± 3 |
| C=C(S)C(=O)C(Cl)=C=C=O | 24 ± 3 |
| O=C=C1SC[C@H]2C(=O)[C@@]12Cl | 24 ± 3 |
| O=C=C=C(Cl)C(=O)CC=S | 26 ± 3 |
| O=C=C=C(Cl)/C(O)=C1\CS1 | 48 ± 3 |

---

| isomer | energy |
|---|---|
| CNC1=NC(C)SCC1 | 0 |
| C/N=C1/N[C@H](C)S[C@H]1C | 19 ± 3 |
| C/N=C1\CCSC(C)N1 | 23 ± 3 |
| C=CSCC/C(N)=N\C | 86 ± 3 |
| C/C=N/C(CCS)=N/C | 91 ± 3 |
| C/C=N\C(CCS)=N\C | 102 ± 3 |